Computed reactions, easiest found (gas phase, no zero-point energy; products apart; machine-learned potential)

From CC(C#CN=O)CS

| product | reaction energy (kcal/mol) | barrier (kcal/mol) | kind |
|---|---|---|---|
| C[C@@H]1CS[C@H]1C#[N+][O-] | -31.1 ± 0.6 | 35.3 ± 2.1 |  |
| C=S.CC=C=CN=O | 16.4 ± 0.6 | 39.4 ± 0.6 |  |
| CC1CSC=C1N=O | -47.3 ± 0.6 | 50.8 ± 0.6 |  |
| CC(=C=C=NO)CS | -12.9 ± 0.6 | 57.2 ± 0.6 | [1,5] hydrogen shift |
| C[C@@H]1C(=C=NO)[C@H]1S | -5.2 ± 0.6 | 62.8 ± 2.1 |  |
| ON=C=C1CC1CS | -4.7 ± 0.6 | 64.4 ± 0.6 |  |
| CC(CS)C(=O)C#N | -86.6 ± 0.6 | 64.8 ± 0.6 | [1,3] shift of a group |


From C=C=C=C(P)SSC

| product | reaction energy (kcal/mol) | barrier (kcal/mol) | kind |
|---|---|---|---|
| C=C=CC(P)=S.C=S | 22.2 ± 0.6 | 43.3 ± 0.6 |  |
| C=C=CC(=P)SSC | -10.2 ± 0.6 | 45.8 ± 0.6 | [1,3] hydrogen shift |
| C=C=[C-]C(=P)[SH+]SC | 54.9 ± 0.6 | 60.9 ± 0.6 | [1,3] hydrogen shift |